Isomers, calculated energies in kcal/mol (gas phase, no zero-point energy; best shapes found; machine-learned potential, ±0.4 kcal/mol)

isomer,energy
C/C=C(\OCC)C(C)=O,0.0
CCC1(C(C)=O)CCO1,1.9
C=C(O)/C(=C/C)OCC,10.4

isomer,energy
C=N/C(F)=C/N,0.0
C=N/C(F)=C\N,1.0
NC1CN=C1F,5.9
NC1=C(F)NC1,17.7
N=CCN[C]F,24.4
F[C@]12NC[C@H]1N2,29.6

isomer,energy
C=N/C=C1\CP1N,0.0
CN=C=C1CP1N,1.3
C=C=C(N=C)PN,6.8
C=NC#CCPN,9.4

isomer,energy
[SiH3]C1CCN=N1,0.0
[SiH3][N+]1=NCC[CH-]1,11.6
[SiH3][C-]1CCN=[NH+]1,15.9
C1CC2[SiH2]N2N1,19.4

isomer,energy
C=C(C/N=C\C)SC,0.0
C=CN1CC1(C)SC,12.0
CS[C@]12C[C@@H](C)N1C2,14.2
C=C([CH-]/[NH+]=C\C)SC,17.6

isomer,energy
COOC(O)F,0.0
COC(F)OO,5.3
COC(O)OF,23.7

isomer,energy
COCC1CCN=N1,0.0
CO[C@H]1[C@@H]2CCNN21,20.1
COCC1CC=[NH+][N-]1,22.8
COCC1=[NH+][N-]CC1,23.3

isomer,energy
CCC1(O)CCCO1,0.0
CCC(=O)CCCO,3.7
C[C@H]1OCCC[C@@H]1O,5.5
C/C=C(\O)CCCO,13.9

isomer,energy
C=CCC(=C)C(=C)C,0.0
C=CCC1=C(C)CC1,7.1
C=C1CC[C@]12C[C@@H]2C,13.3
CC1=CC[C@]12C[C@@H]2C,14.5

isomer,energy
CC(=C=O)CCF,0.0
C=C(C)/C(O)=C/F,2.2
CC1=C(O)C(F)C1,7.3